Easiest reactions found, calculated (gas phase, electronic energies; reactants and products apart; closed-shell steps only; from a machine-learned potential)

Start: CC(C)OC#CNC(N)S

| product | barrier (kJ/mol) | reaction energy (kJ/mol) | kind |
|---|---|---|---|
| CC(C)OC#CNC([NH3+])[S-] | 126 ± 3 | 69 ± 3 | [1,3] hydrogen shift |
| CC(C)OC#CN.NC=S | 143 ± 3 | 15 ± 3 |  |
| CC(C)OC=C=N.N=CS | 158 ± 3 | 3 ± 3 |  |
| CC(C)O/C=[C-]/[NH+]=C(\N)S | 194 ± 3 | 8 ± 3 | [1,4] hydrogen shift |


Start: C/C=C\C[C@@]1(S)C(C)=C[C@H]1O

| product | barrier (kJ/mol) | reaction energy (kJ/mol) | kind |
|---|---|---|---|
| C/C=C\C/C(S)=C(C)\C=C\O | 112 ± 3 | -35 ± 3 | ring opening |
| C/C=C\CC(=S)/C(C)=C\CO | 256 ± 3 | -17 ± 3 |  |
| CC1=C[C@H]2O[C@H](C)CC[C@@]12S | 279 ± 3 | -50 ± 3 |  |
| C=C(C)C(S)(C=O)C/C=C\C | 319 ± 3 | -47 ± 3 |  |
| C/C=C\CC(S)/C(C)=C\C=O | 326 ± 3 | -52 ± 3 |  |
| C=C1C=CC1(S)C/C=C\C.O | 339 ± 3 | 74 ± 3 | loss of water |


Start: C=C(C)[Si]1(S)OC1=C

| product | barrier (kJ/mol) | reaction energy (kJ/mol) | kind |
|---|---|---|---|
| C=CO[Si](=S)C(=C)C | 148 ± 2 | -110 ± 2 |  |
| C=C(C)[Si](=S)C(=C)O | 160 ± 2 | -5 ± 2 |  |
| C=C(C)[Si](=S)C(C)=O | 171 ± 3 | -20 ± 2 |  |
| C#C[Si](O)(S)C(=C)C | 187 ± 2 | -105 ± 2 |  |
| C=C1O[Si]12SC2(C)C | 208 ± 2 | 47 ± 2 |  |


Start: C#CS[C@@H](C)[C@@H](C)C(=C)O

| product | barrier (kJ/mol) | reaction energy (kJ/mol) | kind |
|---|---|---|---|
| C=C=S.C=CC(C)C(=C)O | 178 ± 3 | 45 ± 3 |  |
| C#CS[C@@H](C)[C@@H](C)C(C)=O | 244 ± 3 | -46 ± 3 | [1,3] hydrogen shift |
| C[C@@H]1S[C]CC=C(O)[C@@H]1C | 246 ± 3 | 52 ± 3 |  |


Start: C1=C2OC2SN1.PC1=CCC=C1

| product | barrier (kJ/mol) | reaction energy (kJ/mol) | kind |
|---|---|---|---|
| PC1=C[C@@H]2C[C@H]1[C@@H]1NS[C@H]3O[C@]231 | 11 ± 4 | -312 ± 4 | [4+2] cycloaddition |
| PC1=CCC[C@@H]1[C@@]12C=NS[C@@H]1O2 | 94 ± 4 | -336 ± 4 | addition |


Start: C1CPCNOO1

| product | barrier (kJ/mol) | reaction energy (kJ/mol) | kind |
|---|---|---|---|
| O=[NH+]CPCC[O-] | 31 ± 2 | 12 ± 2 | ring opening |
| [O-][NH+]1CPCCO1 | 62 ± 9 | -68 ± 2 | [1,2] shift of a group |
| [O-][NH+]1CP1CCO | 94 ± 2 | -106 ± 2 |  |


Start: CC(=O)O[C@@H](S)[C@H](C)[SiH3]

| product | barrier (kJ/mol) | reaction energy (kJ/mol) | kind |
|---|---|---|---|
| CC(=O)O.CC([SiH3])C=S | 111 ± 3 | 52 ± 3 | loss of acetic acid |
| C/C=C/S.CC(=O)O[SiH3] | 179 ± 3 | -27 ± 3 |  |
| C[C@H]1O[SiH2][C@@H](C)[C@H](S)O1 | 184 ± 3 | -84 ± 3 |  |
| C/C([SiH3])=C\S.CC(=O)O | 186 ± 3 | 50 ± 3 | loss of acetic acid |
| C=C(O)O[C@@H](S)[C@H](C)[SiH3] | 319 ± 3 | 116 ± 3 | [1,3] hydrogen shift |


Start: C[C@@H]1CC[C@@]12CCS2

| product | barrier (kJ/mol) | reaction energy (kJ/mol) | kind |
|---|---|---|---|
| C=C1CCC1C.C=S | 233 ± 9 | 136 ± 2 | retro-[2+2] cycloaddition |
| CC1CC=C1CCS | 244 ± 9 | 25 ± 2 |  |